Computed reactions and their energies (electronic energies, gas phase; closed-shell steps only; ±0.5 kcal/mol)

N#C/N=C(\F)ON
1. N#CN(N)C(=O)F; ΔE -29.2 kcal/mol
2. N#CNC1(F)NO1; ΔE 10.4 kcal/mol